Calculated reaction energies (electronic energies, gas phase; products apart; ±0.6 kcal/mol)

**COC(N)CN(C)S**

| product | reaction energy (kcal/mol) |
|---|---|
| COC(N)/C=[N+](/C)[S-].[H][H] | 32.5 |
| CN(S)/C=C\N.CO | 16.9 |
| CN(S)CC=N.CO | 17.6 |
| CO/C=C/N(C)S.N | 19.4 |
| C[N+](C)(S)CC(N)[O-] | 35.4 |

**CC(C)=CC1=C(C)CCC1**

| product | reaction energy (kcal/mol) |
|---|---|
| C=C(C)/C=C1/CCCC1C | 6.1 |
| C=C1CCC/C1=C/C(C)C | 6.8 |